Calculated reactions (electronic energies, gas phase; relative to separate molecules; ±0.9 kcal/mol)

reaction, barrier (kcal/mol)
N=C(O)CSS.NC1C=C1CO>>N[C@H]1C[C@]1(CO)NC(=O)CSS  22.1
N=C(O)CSS.NC1C=C1CO>>N[C@H]1[C@@H](CO)[C@@H]1NC(=O)CSS  31.6